Easiest reactions found, calculated (electronic energies, gas phase; products apart; closed-shell steps only; from a machine-learned potential)

product, reaction energy, barrier (kcal/mol)

CC(=N)C(C)C
C=C(N)C(C)C	4.0 ± 0.4	66.8 ± 0.4  ([1,3] hydrogen shift)
CC(C)=C(C)N	3.5 ± 0.4	70.2 ± 0.4  ([1,3] hydrogen shift)
C[C@H]1C[C@@]1(C)N	14.0 ± 0.4	71.9 ± 0.4
CC1NC1(C)C	15.5 ± 0.4	76.4 ± 2.0
C.CC(C)C#N	2.7 ± 0.4	98.4 ± 0.4  (loss of methane)
CC#N.CCC	5.5 ± 0.4	99.6 ± 0.5
C.CC1=NC1C	40.4 ± 0.4	105.1 ± 2.0  (loss of methane)

---

N=CC[N+](=O)[O-]
C#N.C=[N+]([O-])O	20.9 ± 0.4	42.7 ± 0.5  (loss of hydrogen cyanide)
N=C/C=[N+](\[O-])O	6.9 ± 0.4	61.4 ± 0.4  ([1,3] hydrogen shift)
C=CNON=O	35.6 ± 0.4	63.1 ± 0.5  ([2,3] sigmatropic shift)
N=CCON=O	1.8 ± 0.4	64.3 ± 0.4  ([1,2] shift of a group)

---

CCSC(C)(CN)C(=O)CC
CCS[C@]1(C)CN[C@@]1(O)CC	14.1 ± 0.8	54.9 ± 0.8
C/C=C(\O)C(C)(CN)SCC	9.0 ± 0.8	75.8 ± 0.8  ([1,3] hydrogen shift)
C=N.CCSC(C)C(=O)CC	22.4 ± 0.8	102.1 ± 0.8